Isomers by computed energy, kcal/mol (gas phase, electronic energies; best shapes found; machine-learned potential, ±0.6 kcal/mol)

C=CC(C)(O)C(=S)CC < CCC(=S)[C@]1(C)O[C@@H]1C < C=CC(C)(O)/C(S)=C\C
0, 7, 8

CC1=CC1([SiH3])C(=O)O < C/C=C/C1([SiH3])OC1=O < C=C=CC([SiH3])=C(O)O
0, 1, 3

CC#Cc1cc(C(C)=O)n[nH]1 ≈ CC#Cc1cc(C(C)=O)[nH]n1 < CC(=O)c1cc(C2=CC2)n[nH]1
0, 0, 21

C=CC(CC)C(=N)N < CCC1=CCNC1N < CC/C=C/C/N=C/N < CC/C=C/C/N=C\N < CC/C(C=N)=C/CN < CC[C@]12CCN[C@H]1N2 < CC/C(=C/N)C1CN1 < CC[C@]12CCN1[C@H]2N
0, 2, 8, 9, 12, 13, 24, 33

CN1CC[SiH2]1 < C[SiH2]N1CC1 < C=NCC[SiH3]
0, 3, 15

COC(=O)c1ccn[nH]1 < COC(=O)c1cc[nH]n1 < COC(=O)C1=CCN=N1 < COC(=O)C1=N[NH2+][C-]=C1
0, 2, 31, 77